Calculated reactions (gas phase, no zero-point energy; ±0.7 kcal/mol)

# CC(Cl)(SCO)N(N)CS
- CC(Cl)(SCO)[NH+](N)C[S-]: barrier 35 kcal/mol
- C=O.CC(S)(Cl)N(N)CS: barrier 55 kcal/mol